Loss of acetaldehyde: 6 computed examples (gas phase, electronic energies; products apart; closed-shell steps only; from a machine-learned potential, ±0.6 kcal/mol)

(reaction energy; kcal/mol)
CC[C@@H](CBr)[C@H](C)O>>CC=O.CCCCBr  +13.5
CC(O)O/C(O)=C(/F)S>>CC=O.O=C(O)C(F)S  -11.0
CC(=O)C(C=O)CC(F)F>>CC=O.O=C=CCC(F)F  +28.4
CNC(C)(CO)C(C)=O>>C=C(CO)NC.CC=O  +27.3
CNN(CCC=O)C(C)O>>CC=O.CNNCCC=O  +15.6
CC(O)O/C(O)=C(/F)S>>CC=O.OC(O)=C(F)S  +16.6